[1,4] hydrogen shift, calculated (gas phase, electronic energies; closed-shell steps only; machine-learned potential)

(barrier, reaction energy; kcal/mol)
[CH2+]/C=C(/C)CO | C/C=C(/C)C=[OH+] | 25.4 ± 0.4 | -20.4 ± 0.3
C=C(C(=O)O)N(C)C | CC(C(=O)[O-])=[N+](C)C | 32.2 ± 0.6 | 8.6 ± 0.6
C/C=C(\C=O)NCC=O | CC/C(C=O)=[NH+]\C=C/[O-] | 40.8 ± 0.6 | 3.0 ± 0.6
C=C(C(N)=O)[SiH](C)C(C)=O | C=C(C(=[NH2+])O)/[Si](C)=C(/C)[O-] | 48.8 ± 0.7 | 47.2 ± 0.7
CC/C(C)=C(/N)C(C)=S | C=C([S-])C(=[NH2+])C(C)CC | 48.8 ± 0.6 | 9.3 ± 0.6
O=C=C(F)S | [OH+]=C=C(F)[S-] | 50.3 ± 2.0 | 33.6 ± 0.4
COC(C)=C=C1BNPC1 | CO/C(C)=C/C1=[BH-][NH+]=PC1 | 56.3 ± 0.7 | 2.7 ± 2.1
CC(O)=C=C(Cl)N(C)O | C/C(O)=C/C(Cl)=[N+](\C)[O-] | 57.7 ± 2.1 | -21.1 ± 0.7
C=C(SCC)C(C)NC | C[CH-]/[S+]=C(\C)C(C)NC | 58.3 ± 0.6 | 31.4 ± 0.6
CN/C(C#N)=C\N | C=[NH+][C-](C#N)CN | 61.2 ± 0.5 | 25.8 ± 0.5
CC(S)C#COC[SiH3] | CC(S)/C=[C-]/[O+]=C/[SiH3] | 62.9 ± 0.6 | 35.5 ± 0.6
CP(C#CNN)C(N)F | CP(/C=[C-]/[NH+]=N)C(N)F | 67.0 ± 0.7 | 19.1 ± 0.6